Isomers by computed energy, kcal/mol (electronic energies, gas phase; best shapes found; ±0.6 kcal/mol)

| isomer | energy |
|---|---|
| C/N=C/C(C)OC=O | 0.0 |
| C[C@@H](OC=O)[C@H]1CN1 | 9.8 |
| [CH2-]/[NH+]=C/C(C)OC=O | 28.0 |

| isomer | energy |
|---|---|
| C=NC(N(C)C)[N+](=O)[O-] | 0.0 |
| CN(C)C1CO[N+]([O-])=N1 | 4.7 |
| C[N+](C)=C/C=N/N([O-])O | 11.8 |
| CN(C)C1CN1[N+](=O)[O-] | 23.0 |
| CN(C)[C]C/N=[N+](/[O-])O | 48.1 |

| isomer | energy |
|---|---|
| CN=C=NN(C)C(N)(O)S | 0.0 |
| C/N=C\N=[N+](\C)C(N)(O)[S-] | 18.7 |
| CNC#[N+]N(C)C(N)(O)[S-] | 24.9 |

| isomer | energy |
|---|---|
| CCC1CC(F)=NC1=[SiH2] | 0.0 |
| C=C(F)N1[SiH2]/C1=C\CC | 9.4 |
| CC/C=C1\[SiH-]\[N+]1=C(/C)F | 14.6 |